Easiest reactions found, calculated (electronic energies, gas phase; products apart; machine-learned potential, ±0.6 kcal/mol)

reaction, barrier, reaction energy (kcal/mol)
C/C(O)=C(/O)C(S)NO >> C/C(O)=C(/O)C([S-])[NH2+]O  35.4  11.2
C/C(O)=C(/O)C(S)NO >> C/C(O)=C(/O)C(=N)S.O  59.9  -33.5